Computed reactions, easiest found (gas phase, electronic energies; reactants and products apart; closed-shell steps only; from a machine-learned potential)

**[BH3-]C(C)(C#[O+])c1cccs1**
1. BC(C)(C=O)c1cccs1; ΔE -20.0 ± 0.7 kcal/mol; Ea = 8.8 ± 0.7 kcal/mol  ([1,3] hydrogen shift)
2. CC(C1=[O+][BH2-]1)c1cccs1; ΔE -13.0 ± 0.7 kcal/mol; Ea = 19.3 ± 0.7 kcal/mol
3. C/C(C1=[S+]C=CC1)=C1/[BH2-]O1; ΔE -7.4 ± 0.7 kcal/mol; Ea = 78.3 ± 2.1 kcal/mol

**CC1=CC(N)SN1**
1. CC(/C=C/N)=[NH+]/[S-]; ΔE 6.2 ± 0.5 kcal/mol; Ea = 18.9 ± 0.5 kcal/mol  (ring opening)
2. CC(/C=C\N)=[NH+]/[S-]; ΔE 4.9 ± 0.5 kcal/mol; Ea = 24.4 ± 0.5 kcal/mol  (ring opening)
3. CC(=N)/C=C(/N)S; ΔE -0.7 ± 0.5 kcal/mol; Ea = 55.5 ± 2.1 kcal/mol

**C/C=C(\OC)C(C)(N)CN**
1. C/C=C(\OC)C(C)N.C=N; ΔE 24.8 ± 0.7 kcal/mol; Ea = 98.5 ± 0.8 kcal/mol

**C1=CPOC1.CC(=N)P**
1. C[C@@H](P)N[C@H]1C=POC1; ΔE -16.5 ± 0.6 kcal/mol; Ea = 24.7 ± 0.7 kcal/mol  (addition)
2. CC(=P)NC1CCOP1; ΔE -23.4 ± 0.6 kcal/mol; Ea = 31.0 ± 0.6 kcal/mol  (addition)
3. C[C@@](N)(P)[C@@H]1C=COP1; ΔE -21.4 ± 0.6 kcal/mol; Ea = 34.0 ± 0.6 kcal/mol  (addition)
4. C=C(P)NC1CCOP1; ΔE -14.4 ± 0.6 kcal/mol; Ea = 41.4 ± 0.7 kcal/mol  (addition)
5. C[C@@H](P)N[C@@H]1C=COP1; ΔE -9.8 ± 0.6 kcal/mol; Ea = 46.4 ± 0.6 kcal/mol  (addition)

**C1=NP1.COC1=CN1N**
1. CO[C@@H]1[C@@H]([C@@H]2N=P2)N1N; ΔE -61.2 ± 0.7 kcal/mol; Ea = 10.6 ± 0.6 kcal/mol  (addition)

**CONCC#N**
1. C=N.COC#N; ΔE -3.2 ± 0.4 kcal/mol; Ea = 64.2 ± 0.4 kcal/mol
2. COCNC#N; ΔE -30.5 ± 0.4 kcal/mol; Ea = 87.1 ± 0.6 kcal/mol

**CC1C=C(F)C(C)(C)SC1**
1. CC(C=S)/C=C(/F)C(C)C; ΔE 19.6 ± 0.7 kcal/mol; Ea = 74.3 ± 2.1 kcal/mol
2. CC(C)=C(F)/C=C(/C)CS; ΔE 15.8 ± 0.7 kcal/mol; Ea = 80.5 ± 0.7 kcal/mol
3. CCC1C=C(F)C(C)(C)S1; ΔE 1.0 ± 0.7 kcal/mol; Ea = 94.1 ± 0.7 kcal/mol

**C/C=N\C(O)C(C)=C=N**
1. CC#CNC(C)/N=C/O; ΔE 4.1 ± 0.6 kcal/mol; Ea = 35.2 ± 0.6 kcal/mol  ([3,3] sigmatropic shift)
2. CCN1[C@@H](O)[C@]1(C)C#N; ΔE -10.6 ± 0.6 kcal/mol; Ea = 39.2 ± 0.7 kcal/mol
3. C/C=N\C=O.CC#CN; ΔE 22.0 ± 0.6 kcal/mol; Ea = 43.9 ± 0.6 kcal/mol
4. C=C/N=C/O.CC=C=N; ΔE 14.4 ± 0.6 kcal/mol; Ea = 51.9 ± 0.7 kcal/mol
5. C=C/N=C/C(C)=C=N.O; ΔE 7.8 ± 0.6 kcal/mol; Ea = 54.7 ± 0.6 kcal/mol  (loss of water)
6. C/C=N\[C@@H](O)[C@]1(C)C=N1; ΔE 16.4 ± 0.6 kcal/mol; Ea = 67.3 ± 0.6 kcal/mol